Calculated barriers (gas phase, electronic energies)

reaction, barrier (kcal/mol)
C=C(N)C(C)N=S>>C/C=N/S.C=C=N,44.6 ± 2.1
C=C(N)C(C)N=S>>C=C(N)/C(C)=[NH+]\[S-],46.4 ± 2.1
C=C(N)C(C)N=S>>C=C(N)/C(C)=N\S,51.6 ± 2.1
CC1=C(O)CNC1N>>C/C(C=N)=C(\O)CN,54.7 ± 0.6
CC1=C(O)CNC1N>>CC1=C(O)CN=C1.N,55.2 ± 0.6
CC1=C(O)CNC1N>>Cc1c[nH]cc1O.N,62.2 ± 0.6
CC1=C(O)CNC1N>>CC1=CNCC1=O.N,68.7 ± 0.6
CC1=C(O)CNC1N>>C[C@@H]1[C@@H](N)N=C[C@H]1O,79.5 ± 0.6
CC1=C(O)CNC1N>>C=NC(N)/C(C)=C/O,84.4 ± 0.6
CC1=C(O)CNC1N>>CNC(N)C(C)=C=O,85.2 ± 0.6